Calculated relative energies of isomers, kcal/mol (gas phase, electronic energies; best shapes found; ±0.6 kcal/mol)

CC1=CC(C)=NCC1C < CC1=CCN(C)C(C)=C1 < CC1=CC(C)N(C)C=C1 < C=C/C(C)=C\C(C)=N\C
0.0, 10.5, 10.9, 25.5

---

C=C(S)/C=C(O)\C(C=O)=[SiH]/C < C=C(S)/C=C1/O[C@]12[C@@H](O)[Si@H]2C < C=C(S)/C=C1/OC1(C=[OH+])[SiH-]C
0.0, 46.1, 65.2